Addition: 15 computed examples (gas phase, no zero-point energy; relative to separate molecules; closed-shell steps only; machine-learned potential)

barrier, reaction energy in kcal/mol
CC(=O)Cl.NC#CCCCl>>CC(O)(Cl)C(N)=C=CCCl  36 ± 1  -13 ± 1
BO.CC#N>>BOC(C)=N  52 ± 1  -2 ± 1
C=CCC#N.O=[O+][O-]>>N#CC/C=C/OOO  37 ± 2  -44 ± 1
C#CCC#N.NN>>C#CCC(=N)NN  47 ± 1  -20 ± 1
BCNC#CC.CC1C=C1P>>BCN=C=C(C)[C@]1(P)C[C@H]1C  16 ± 1  -61 ± 1
N#CCc1ccc(Cl)cc1.NO>>N#CCC1(NO)C=CC(Cl)=CC1  68 ± 1  11 ± 1
CC(=O)O.N#CCS>>CC(O)(O)N=C=CS  46 ± 1  26 ± 1
CC(=O)O.CN(C)CC#N>>CC(=O)OC(=N)CN(C)C  23 ± 1  0 ± 1
N#CCC(=O)O.S>>O=C(O)C[C]NS  59 ± 1  42 ± 1
N#CCN.[N-]=[N+]=N>>[N-]=[N+]=NC(=N)CN  21 ± 1  -11 ± 1
C#N.COC(=O)CC#N>>C=NN=C=CC(=O)OC  61 ± 1  38 ± 1
C=CO.CC#N>>C=C=NCCO  55 ± 1  11 ± 1
C=P.N#CCC(=O)O>>C=PC(=N)CC(=O)O  40 ± 1  -11 ± 1
N#CCCF.c1ccoc1>>FCC=C=NC1C=COC1  50 ± 1  24 ± 1
CC#CCC#N.S>>CC#CCC(=N)S  50 ± 1  -9 ± 1